[3+2] cycloaddition, calculated barrier (gas phase, electronic energies; relative to the pair in contact; from a machine-learned potential, ±0.7 kcal/mol)

(barrier; kcal/mol)
CC(=O)C=O.[N-]=[N+]=[N-]>>CC(=O)C1N=N[N-]O1  22.3
CC(=O)C=O.[N-]=[N+]=[N-]>>CC(=O)C1[N-]N=NO1  22.5
NCC=O.[N-]=[N+]=[N-]>>NCC1N=N[N-]O1  23.7
CC(=O)C=O.[N-]=[N+]=[N-]>>CC1(C=O)[N-]N=NO1  24.2
O=CC1CO1.[N-]=[N+]=[N-]>>C1O[C@@H]1[C@@H]1N=N[N-]O1  26.1
N#CCc1ccco1.O=[N+]=O>>c1coc(Cc2n[o+]no2)c1  34.3
CC(C)(C)c1ccco1.[N-]=[N+]=[N-]>>CC(C)(C)[C@@]12N=N[N-][C@@H]1C=CO2  36.5
C[Si](C)(C)c1ccco1.[N-]=[N+]=[N-]>>C[Si](C)(C)C1=C[C@@H]2[N-]N=N[C@@H]2O1  37.2
C[Si](C)(C)c1ccco1.[N-]=[N+]=[N-]>>C[Si](C)(C)[C@@]12[N-]N=N[C@@H]1C=CO2  37.2
C[Si](C)(C)c1ccco1.[N-]=[N+]=[N-]>>C[Si](C)(C)C1=C[C@@H]2N=N[N-][C@@H]2O1  37.2
[N-]=[N+]=[N-].c1ccoc1>>C1=C[C@@H]2N=N[N-][C@@H]2O1  37.4
Cc1ccc(C=O)cc1.[N-]=[N+]=[N-]>>C[C@@]12C=CC(C=O)=C[C@@H]1N=N[N-]2  37.5